Calculated reaction path (gas phase, no zero-point energy; ±3 kJ/mol)

C=CNC1COC1(C)C → C=CNC=C(C)C.C=O (retro-[2+2] cycloaddition)

Reactant (Å):
C 0.0 -3.4 -1.3
C -0.1 -2.0 -1.4
N 0.3 -1.1 -0.4
C -0.5 0.1 -0.4
C -1.7 0.2 0.5
O -1.3 1.5 1.0
C 0.1 1.2 0.6
C 0.6 2.5 -0.1
C 1.0 0.8 1.7
H 0.4 -3.8 -0.4
H -0.2 -4.0 -2.2
H -0.4 -1.6 -2.3
H 0.5 -1.5 0.5
H -0.6 0.5 -1.4
H -2.7 0.3 -0.0
H -1.8 -0.5 1.3
H -0.0 2.8 -0.9
H 0.8 3.3 0.6
H 1.6 2.2 -0.6
H 1.9 0.4 1.3
H 1.1 1.6 2.4
H 0.5 -0.1 2.2

Transition state (Å), 253 kJ/mol above it:
C -0.1 -3.5 -0.8
C 0.1 -2.2 -1.1
N 0.4 -1.2 -0.2
C -0.2 0.1 -0.5
C -1.6 0.2 0.4
O -1.3 0.5 1.6
C 0.4 1.2 0.2
C 0.1 2.6 -0.2
C 1.4 0.9 1.3
H -0.0 -3.8 0.3
H -0.3 -4.2 -1.5
H 0.0 -1.9 -2.1
H 0.3 -1.5 0.8
H -0.4 0.3 -1.5
H -2.1 1.1 -0.2
H -2.2 -0.6 0.2
H -0.9 2.6 -0.6
H 0.2 3.3 0.7
H 0.8 2.9 -0.9
H 2.2 0.3 0.9
H 1.8 1.9 1.7
H 0.9 0.4 2.0

Product (Å), at 21 kJ/mol:
C -0.5 -3.2 -0.6
C -0.3 -2.0 -1.1
N 0.2 -0.9 -0.4
C 0.3 0.4 -1.0
C -1.9 -1.2 2.0
O -0.7 -1.3 2.4
C 0.7 1.5 -0.4
C 0.7 2.8 -1.1
C 1.2 1.5 1.1
H -0.3 -3.5 0.4
H -0.9 -4.0 -1.3
H -0.4 -1.8 -2.2
H 0.3 -1.0 0.6
H 0.0 0.4 -2.0
H -2.7 -1.3 2.7
H -2.1 -1.0 0.9
H 0.4 2.7 -2.1
H 0.1 3.5 -0.6
H 1.7 3.2 -1.1
H 1.4 0.5 1.5
H 2.1 2.1 1.2
H 0.4 2.0 1.7

Changing bonds at start, saddle and product (Å; atoms numbered as listed): C4–C5 1.54, 1.66, 3.98; O6–C7 1.46, 2.34, 4.13


C=C1N=CN[C@@H](O)[C@@]1(C)Br → C/C(Br)=C(C)\N=C/NC=O

Reactant (Å):
C 1.0 -2.3 -0.1
C 0.2 -1.2 0.1
N -0.8 -1.2 1.0
C -1.2 -0.1 1.5
N -0.8 1.2 1.1
C 0.4 1.3 0.3
O 1.6 1.2 1.2
C 0.4 0.1 -0.7
C -0.8 0.3 -1.6
Br 2.0 0.2 -1.7
H 0.7 -3.1 0.5
H 1.8 -2.3 -0.8
H -2.0 -0.1 2.2
H -1.0 1.9 1.7
H 0.5 2.2 -0.1
H 1.8 0.3 1.4
H -0.7 -0.4 -2.4
H -1.7 0.2 -1.1
H -0.8 1.3 -2.1

Transition state (Å), 163 kJ/mol above it:
C 1.4 -1.7 0.5
C 0.2 -1.1 -0.0
N -0.9 -1.2 0.7
C -1.4 -0.1 1.3
N -0.8 1.1 1.1
C 0.5 1.1 0.4
O 1.6 0.9 1.2
C 0.3 0.0 -0.9
C -0.9 0.5 -1.7
Br 1.8 0.1 -2.0
H 1.3 -2.5 1.2
H 2.2 -1.9 -0.3
H -2.2 -0.1 1.9
H -0.9 1.8 1.8
H 0.6 2.1 -0.2
H 1.7 -0.6 1.0
H -1.0 -0.1 -2.6
H -1.9 0.3 -1.1
H -0.9 1.5 -1.9

Product (Å), at 21 kJ/mol:
C 1.4 -1.6 0.4
C 0.2 -0.9 -0.3
N -1.0 -0.9 0.5
C -1.2 -0.0 1.4
N -0.5 1.1 1.9
C 0.7 1.7 1.3
O 1.2 2.6 1.8
C 0.2 -0.4 -1.5
C -1.0 0.2 -2.2
Br 1.7 -0.5 -2.6
H 1.1 -2.6 0.7
H 2.2 -1.6 -0.3
H -2.1 -0.2 2.0
H -0.8 1.5 2.7
H 1.0 1.2 0.4
H 1.6 -1.0 1.3
H -1.2 -0.3 -3.2
H -1.9 0.1 -1.6
H -0.9 1.3 -2.4

Bond lengths, start to saddle to product (Å; atoms in order): C6–C8 1.54, 1.70, 3.56; O7–H16 0.96, 1.52, 3.72; C1–H16 3.03, 1.23, 1.09